Calculated reaction path (gas phase, no zero-point energy; ±0.6 kcal/mol)

CCCC#CCCS → C=C=CCCC.C=S

Reactant (Å):
C -2.528 -0.687 -0.501
C -2.267 0.324 0.604
C -1.217 -0.159 1.608
C 0.106 -0.324 1.004
C 1.190 -0.457 0.489
C 2.497 -0.568 -0.156
C 2.659 0.430 -1.300
S 2.641 2.157 -0.759
H -3.268 -0.316 -1.208
H -1.613 -0.905 -1.051
H -2.901 -1.623 -0.085
H -3.190 0.528 1.146
H -1.935 1.271 0.174
H -1.535 -1.113 2.033
H -1.142 0.547 2.437
H 2.623 -1.579 -0.550
H 3.283 -0.404 0.582
H 3.630 0.294 -1.776
H 1.888 0.276 -2.051
H 1.446 2.093 -0.157

Transition state (Å), 46 kcal/mol above it:
C -2.536 -0.314 -0.423
C -2.129 0.695 0.641
C -0.974 0.200 1.514
C 0.277 0.018 0.727
C 1.091 -0.894 0.370
C 2.226 -1.274 -0.277
C 2.791 0.456 -1.219
S 2.012 1.891 -0.809
H -3.369 0.057 -1.016
H -1.707 -0.523 -1.098
H -2.840 -1.257 0.034
H -2.979 0.915 1.289
H -1.839 1.635 0.169
H -1.241 -0.744 1.989
H -0.780 0.924 2.307
H 2.133 -1.893 -1.160
H 3.105 -1.470 0.326
H 3.807 0.330 -0.866
H 2.598 0.055 -2.206
H 0.725 0.977 0.195

Product (Å), at 28 kcal/mol:
C -2.505 -0.471 -0.441
C -2.219 0.484 0.709
C -0.949 0.119 1.480
C 0.289 0.278 0.641
C 1.105 -0.696 0.333
C 1.915 -1.679 0.032
C 3.162 1.139 -1.535
S 2.639 2.641 -1.280
H -3.412 -0.189 -0.972
H -1.683 -0.477 -1.156
H -2.631 -1.490 -0.072
H -3.061 0.487 1.403
H -2.124 1.504 0.329
H -1.014 -0.909 1.837
H -0.862 0.764 2.357
H 1.756 -2.282 -0.851
H 2.757 -1.922 0.667
H 4.006 0.727 -0.990
H 2.691 0.484 -2.259
H 0.507 1.270 0.253

Bond lengths, start to saddle to product (Å; atoms in order): C6-C7 1.53, 2.05, 3.46; S8-H20 1.34, 1.87, 2.96; C4-H20 3.00, 1.18, 1.09